Lowest calculated barriers found (gas phase, electronic energies; reactants and products apart; ±3 kJ/mol)

reaction, reaction energy, barrier (kJ/mol)
COC1=CC1OC/C=C/F>>COC1=CC1.O=C/C=C/F  27  175
COC1=CC1OC/C=C/F>>COC1C=C1.O=C/C=C/F  24  193
COC1=CC1OC/C=C/F>>C=CCF.COC1=CC1=O  -22  239
COC1=CC1OC/C=C/F>>C=[O+][C-]1CC1OC/C=C/F  164  289
BC(=C=O)OC.CCSC(O)=S>>[BH2-]=C(OC)/C(O)=[S+]/C(=O)SCC  -91  37
BC(=C=O)OC.CCSC(O)=S>>B/C([OH+]C)=C(\[O-])OC(=S)SCC  55  70
CC[SiH]1C(C)=C1CF>>C=C=C(C)[SiH](F)CC  -236  142
CC[SiH]1C(C)=C1CF>>C=C1C(=C)[SiH]1CC.F  97  273
C=CN(C)/C(Br)=C/C>>CC1CC=[N+](C)[C-]1Br  52  221
C=CN(C)/C(Br)=C/C>>C=C[C@]1(Br)[C@H](C)N1C  38  269
C=CN(C)/C(Br)=C/C>>C#C.CC/C(Br)=N/C  112  272
C=CN(C)/C(Br)=C/C>>C/C=N\C.CC#CBr  163  338
CCO.Nc1ccc(CS(=O)(=O)Cl)cc1>>CCOS(=O)(O)(Cl)Cc1ccc(N)cc1  136  174
CCO.Nc1ccc(CS(=O)(=O)Cl)cc1>>CCO[C@H]1C=C(N)C=C[C@@H]1CS(=O)(=O)Cl  84  260
C/C=C(/Cl)SC.CC(Br)/C=C\F>>C=C[C@](Cl)(SC)[C@H](F)C[C@@H](C)Br  -90  168
C/C=C(/Cl)SC.CC(Br)/C=C\F>>CC[C@](Cl)(SC)[C@H](F)/C=C(\C)Br  -94  168